[1,2] shift of a group, calculated (gas phase, no zero-point energy; closed-shell steps only; machine-learned potential)

barrier, reaction energy in kcal/mol
- CSN(C)OC(=N)[SiH3] → C/N=S(/C)OC(=N)[SiH3]: 27.5 ± 0.6, -9.5 ± 0.6
- CSN(C)OC(=N)[SiH3] → C/N=S(\C)OC(=N)[SiH3]: 29.2 ± 2.1, -7.9 ± 0.6
- CCSN(C)SCSN → CCS/S(CSN)=N\C: 48.5 ± 2.1, +14.3 ± 0.6
- C/[O+]=C/C=O → [CH]O/C=[O+]/C: 59.2 ± 0.2, +54.8 ± 0.2
- N#CCC1C(=O)OC([O-])=C1C(F)(F)F → [C-]#[N+]CC1C(=O)OC([O-])=C1C(F)(F)F: 63.5 ± 1.0, +23.0 ± 1.0
- O=C1CC1[N+](=O)[O-] → O=NOC1CC1=O: 70.3 ± 0.5, +3.6 ± 0.5